Loss of ethanol, calculated barrier and reaction energy (gas phase, electronic energies; products apart; closed-shell steps only; machine-learned potential, ±0.5 kcal/mol)

(barrier, reaction energy; kcal/mol)
- CCC/C=C(\S)OCC → CCCC=C=S.CCO: 37.6, 19.4
- CCOC(C)(S)S → CC(=S)S.CCO: 37.9, 8.1
- CCOCC(N[SiH2]S)OC → C=C(N[SiH2]S)OC.CCO: 78.4, 7.8
- CCOC(C)(S)S → C=C(S)S.CCO: 70.5, 18.1
- CCO/C(N)=C\N → CCO.N=C=CN: 60.1, 29.6
- CCOCCCNC → C=CCNC.CCO: 73.1, 16.8
- CCOC(=N)N=O → CCO.N#CN=O: 70.9, 29.8
- CCCC(=S)OC(P)OCC → CCCC(=S)OC=P.CCO: 51.4, 18.4